Addition, calculated (electronic energies, gas phase; relative to separate molecules; closed-shell steps only; from a machine-learned potential, ±0.8 kcal/mol)

barrier, reaction energy in kcal/mol
C=CP(F)C=O.CCNC(F)Cl | C=CP(F)[C@H](O)N(CC)[C@H](F)Cl | 32 | -12
C=CC1=C(C)N1.Fc1c(Cl)nnp1S | C=C[C@]1([C@@]2(Cl)N=NP(S)[C@@H]2F)NC1=C | 35 | -45
C=CC(=N)C#N.OB1C=CCO1 | C=CC(N)(C#N)OB1C=CCO1 | 47 | -5
C=NCN(N)S.O=C1[BH2-][OH+]C1 | NN(S)CNCOC1=C[OH+][BH2-]1 | 29 | -9
C=C[B-]1(C)[NH2+]O1.N=C(CN)ON | CC(N/C(=C\N)ON)[B-]1(C)[NH2+]O1 | 42 | -7
O=C(Cl)C1CP1.OC1=C(S)C1 | O[C@]1(O/C(Cl)=C2/CP2)C[C@@H]1S | 34 | -11
O=C(Cl)C1CP1.OC1=C(S)C1 | O[C@]1([C@@](O)(Cl)[C@@H]2CP2)CC1=S | 25 | -21
C/C=C(/N)P.N=C1CC1(N)F | C[C@H](N[C@@H]1C[C@@]1(N)F)C(N)=P | 28 | -37
C=N/C=C1/CO1.O=c1[nH]sc(=O)o1 | O=C1NSC(O)(CN=C=C2CO2)O1 | 56 | +12
C#C/C=C(\C)O.NC#CC(=O)O | C=C=CC(C)(O)C(=C=N)C(=O)O | 32 | -37
C=CCON=S.CSC(=N)Br | CSC(N)(Br)C/C=C\ON=S | 39 | -17
C=C1CSSN1.CS/C(P)=C/F | C=C1CSSN1[C@H](F)[C@@H](P)SC | 58 | -25
C=COC=O.CN(C)/C=N/N | CN(C)/C=N/NCCOC=O | 50 | -24
CC1(S)C=C1.O=C/C(S)=N\O | C[C@]1(S)C[C@@H]1[C@](S)(C=O)N=O | 27 | -30
CC(=S)CC=O.NC1CSNO1 | CC(=S)C[C@H](O)N[C@@H]1CSNO1 | 31 | -16